Loss of water, calculated (gas phase, no zero-point energy; products apart; closed-shell steps only)

(barrier, reaction energy; kcal/mol)
C[C@H]1[C@H](C(N)(N)O)[C@@]1(F)Cl | C[C@H]1[C@H](C(=N)N)[C@@]1(F)Cl.O | 44.9 ± 0.7 | 7.0 ± 0.7
C[C@@H]1N[C@](C)(O)N1 | CC1=NC(C)N1.O | 47.5 ± 0.5 | 12.2 ± 0.5
C[C@H](SNO)[C@](O)(F)S | CC(SNO)C(F)=S.O | 48.2 ± 0.6 | 15.4 ± 0.6
COC1(C)CC=CN(O)C1 | COC1(C)C=CC=NC1.O | 49.1 ± 0.8 | -21.8 ± 0.7
OC=C=C1CC=NS1 | C#Cc1ccns1.O | 54.6 ± 0.6 | -8.4 ± 0.6
NOC1=C(Br)CC(O)C=N1 | NOc1ncccc1Br.O | 55.7 ± 0.7 | -25.1 ± 0.7
CNC(O)COC | C/N=C/COC.O | 55.8 ± 0.5 | 13.3 ± 0.5
CN(O)[C@H]1C[C@@H]1SS | C=N[C@H]1C[C@@H]1SS.O | 58.7 ± 0.6 | -21.8 ± 0.6
CC(N)B(S)CCNO | CC(N)B(S)CC=N.O | 62.6 ± 0.6 | -25.8 ± 0.6
O/N=C(\F)C1CNP(O)C1 | O.O/N=C(\F)C1CN=PC1 | 63.4 ± 0.7 | 39.2 ± 0.7
C=C1[C@](C)(N)[C@@]1(O)NC | C=C1/C(=N\C)C1(C)N.O | 64.5 ± 0.6 | 20.6 ± 0.6
C=C1[C@](C)(N)[C@@]1(O)NC | C=C1/C(=N/C)C1(C)N.O | 69.3 ± 0.6 | 21.1 ± 0.6
C=C[C@H]1CC[C@@](C)(O)C1(C)C | C=CC1CCC(=C)C1(C)C.O | 70.3 ± 0.5 | 13.3 ± 0.4
CN/C(=N\C(C)O)ON | C=C/N=C(\NC)ON.O | 70.9 ± 0.6 | 15.1 ± 0.6
C[C@H](O)[C@]1(S)CC[C@H](F)O1 | C=C[C@]1(S)CC[C@H](F)O1.O | 74.0 ± 0.7 | 20.0 ± 0.7
OC1CCCOC1 | C1=COCCC1.O | 78.2 ± 0.3 | 9.1 ± 0.3
O[C@@H]1[C@@H](F)CN[C@H]1F | FC1=CC(F)NC1.O | 78.7 ± 0.6 | 14.3 ± 0.6
COC1(C)CC=CN(O)C1 | COC1(C)CC=C=NC1.O | 79.4 ± 0.8 | 16.4 ± 0.7
NCCC(O)(F)CN | NC/C=C(\F)CN.O | 79.4 ± 0.6 | 26.1 ± 0.6
CC[Si](O)(O)CN | C/C=[Si](\O)CN.O | 80.5 ± 0.5 | 83.1 ± 0.5
CC/C=C(/O)C(F)(OC)OC | CCC#CC(F)(OC)OC.O | 82.5 ± 0.8 | 28.9 ± 0.8
O[C@@H]1[C@@H](F)CN[C@H]1F | FC1=CC(F)CN1.O | 87.9 ± 0.6 | 12.9 ± 0.6
C/C=C(\C)C(O)CSC | C=C/C(C)=C\CSC.O | 88.3 ± 0.7 | 11.5 ± 0.6